Calculated start, saddle point and product (gas phase, electronic energies; ±0.02 eV)

C=NC(S)CCC → C=[NH+]C([S-])CCC ([1,3] hydrogen shift)

18
reactant, positions in Å
C 0.410 1.038 2.093
N -0.446 0.833 1.180
C -0.105 1.300 -0.151
S -1.179 2.705 -0.571
C -0.210 0.179 -1.177
C 0.686 -1.027 -0.874
C 0.026 -2.080 0.008
H 0.193 0.704 3.101
H 1.362 1.545 1.913
H 0.907 1.727 -0.177
H -2.322 2.017 -0.469
H -1.253 -0.139 -1.243
H 0.052 0.614 -2.141
H 0.974 -1.491 -1.817
H 1.615 -0.683 -0.411
H 0.700 -2.918 0.183
H -0.873 -2.468 -0.470
H -0.266 -1.665 0.970

18
transition state, 1.40 eV above the reactant
C -0.608 0.841 2.089
N -1.022 0.876 0.880
C -0.181 1.250 -0.283
S -1.254 2.643 -0.736
C -0.128 0.154 -1.334
C 0.928 -0.927 -1.112
C 0.730 -1.772 0.140
H -1.334 0.774 2.886
H 0.448 0.905 2.322
H 0.814 1.551 0.049
H -1.937 1.553 0.426
H -1.125 -0.285 -1.410
H 0.061 0.653 -2.284
H 0.925 -1.579 -1.985
H 1.916 -0.459 -1.086
H 1.430 -2.607 0.157
H -0.282 -2.179 0.181
H 0.890 -1.196 1.050

18
product, 1.00 eV relative to the reactant
C -0.508 1.006 2.103
N -0.886 0.919 0.877
C -0.113 1.313 -0.322
S -1.031 2.768 -0.794
C -0.116 0.195 -1.355
C 0.855 -0.960 -1.113
C 0.571 -1.800 0.127
H -1.233 0.904 2.894
H 0.523 1.246 2.312
H 0.901 1.521 0.032
H -1.872 0.804 0.658
H -1.141 -0.169 -1.463
H 0.126 0.682 -2.299
H 0.827 -1.607 -1.991
H 1.871 -0.564 -1.062
H 1.218 -2.675 0.159
H -0.462 -2.150 0.137
H 0.741 -1.240 1.045

Bond lengths, start to saddle to product (Å; atoms in order): S4–H11 1.34, 1.73, 2.58; N2–H11 2.76, 1.23, 1.02